Isomers, calculated energies in kcal/mol (gas phase, electronic energies; best shapes found; ±0.6 kcal/mol)

CC(C)(C)C(=O)Cl  0.0
CC(C)CC(=O)Cl  1.2
C=C(O)C(C)(C)Cl  16.2
CC1(C)CC1(O)Cl  28.4

---

CCC(=N)CNPN  0.0
CCC1CNPNN1  18.6
C/C=C/CNPNN  34.0
C/C=C\NNPNC  36.5
CCC(CN)NN=P  41.7
CCC1CN[P-]N[NH2+]1  65.3
CCC1[CH-]NPN[NH2+]1  85.0
CC[C-]1C[NH2+]PNN1  106.2

---

C[C@H]1SCC[C@@]1(S)C#N  0.0
C[C@H]1S[C@@H](C)[C@@]1(S)C#N  12.7
CCC(S)(C#N)C(C)=S  15.3
C=C[C@](S)(C#N)[C@H](C)S  20.6
C[C@H]1S[C@@H](C)[C@]12SC2=N  27.2
C=CSC(C)C(S)=C=N  43.6

---

C=C1C=NN=C1O  0.0
C=C1CN=NC1=O  3.6
C=C1C=[NH+]N=C1[O-]  4.8
O=C1N=N[C@H]2C[C@@H]12  11.0